Lowest calculated barriers found (gas phase, electronic energies; relative to separate molecules; from a machine-learned potential, ±1 kcal/mol)

reaction, reaction energy, barrier (kcal/mol)
CC(=O)O.Clc1ccc(C2=CC2)cc1 >> CC(=O)OC1(c2ccc(Cl)cc2)CC1  -34.7  25.1
CC(=O)O.Clc1ccc(C2=CC2)cc1 >> C[C@]1(O)O[C@H]2C=C(Cl)C=CC2=C2C[C@H]21  +18.9  41.8
CC(=O)O.Clc1ccc(C2=CC2)cc1 >> C[C@]1(O)O[C@@H]2C=C(Cl)C=CC2=C2C[C@@H]21  +17.7  43.3
CC(=O)O.Clc1ccc(C2=CC2)cc1 >> C[C@]1(O)O[C@@H]2CC2=C2C=CC(Cl)=C[C@@H]21  +19.8  48.3
CC(=O)O.Clc1ccc(C2=CC2)cc1 >> CC(O)(O)C1C=C1c1ccc(Cl)cc1  -1.7  75.1